Isomers by computed energy, eV (electronic energies, gas phase; best shapes found; machine-learned potential, ±0.02 eV)

| isomer | energy |
|---|---|
| CC(=N)CC[SiH](C)F | 0.00 |
| C[C@@H]1C[Si@](C)(CF)N1 | 1.76 |
| CC1(C)C[SiH](CF)N1 | 2.10 |
| CC(=N)C[SiH](C)CF | 2.29 |
| C/C(N)=C/[SiH](C)CF | 2.32 |
| C=C(N)C[SiH](C)CF | 2.47 |